Calculated reactions, lowest barriers found (gas phase, no zero-point energy; relative to separate molecules; products apart, ions in contact)

{"reactant": "C#CC1C[S+]1COC", "reactions_kcal_mol": [{"product": "C#CC1CSC[O+]1C", "barrier": 19, "reaction_energy": 0, "error": 1, "type": "[1,3] shift of a group"}, {"product": "C#CCCSC[O+]=C", "barrier": 33, "reaction_energy": 1, "error": 1}, {"product": "C#C/C(C)=[S+]\\COC", "barrier": 54, "reaction_energy": -8, "error": 1}, {"product": "C=C1C2C1[S+]2COC", "barrier": 91, "reaction_energy": 17, "error": 2}]}

* * *

{"reactant": "C=CO.N=CC(F)(F)F", "reactions_kcal_mol": [{"product": "NC(CC=O)C(F)(F)F", "barrier": 18, "reaction_energy": -32, "error": 1, "type": "addition"}, {"product": "O=CCNCC(F)(F)F", "barrier": 39, "reaction_energy": -25, "error": 1, "type": "addition"}, {"product": "O[C@@H]1C[C@H](C(F)(F)F)N1", "barrier": 56, "reaction_energy": -23, "error": 1, "type": "[2+2] cycloaddition"}]}

* * *

{"reactant": "BrC1CO1.[CH2-][S+](C)C", "reactions_kcal_mol": [{"product": "C[S+](C)CCC=O.[Br-]", "barrier": 10, "reaction_energy": -68, "error": 1}]}

* * *

{"reactant": "CNOC1(N)NN1C", "reactions_kcal_mol": [{"product": "CNO/C(N)=[N+](\\C)[NH-]", "barrier": 34, "reaction_energy": 9, "error": 1, "type": "ring opening"}, {"product": "C[N-]/[NH+]=C(\\N)ONC", "barrier": 36, "reaction_energy": 13, "error": 1, "type": "ring opening"}, {"product": "CNNC(=N)ONC", "barrier": 45, "reaction_energy": -19, "error": 1}, {"product": "C=NC(N)(N)ONC", "barrier": 58, "reaction_energy": -31, "error": 1}, {"product": "CN1NC1=N.CNO", "barrier": 63, "reaction_energy": 25, "error": 1}]}